Calculated reactions, lowest barriers found (gas phase, no zero-point energy; products apart; closed-shell steps only; machine-learned potential, ±0.8 kcal/mol)

**CCCc1ccc(C#N)cc1**
1. C=C.C=C1C=CC(C#N)=CC1; ΔE 58 kcal/mol, barrier 76 kcal/mol